Calculated relative energies of isomers, kJ/mol (electronic energies, gas phase; best shapes found; from a machine-learned potential)

C[C@@H](NCS)[C@@H]1NCCS1 < CS[C@H]1NCSCN[C@@H]1C < C=N[C@H](SC)[C@@H](C)NCS < C=N[C@H](SC)[C@@H](C)[NH2+]C[S-] < C=[N+](C)[C@H]([S-])[C@@H](C)NCS
0, 37 ± 3, 88 ± 3, 165 ± 3, 185 ± 3

---

C=C1C(F)=CCNC1Br < N=CC1(Br)CCC=C1F < N=C=C1CCCC1(F)Br < C=CC(F)(Br)C(=C)C=N < N=C[C@]12CC[C@H]1[C@@]2(F)Br
0, 7 ± 3, 32 ± 3, 81 ± 3, 136 ± 3

---

C=C1C=CN=C1Cl < C=C1C=[C-][NH+]=C1Cl < C#CNC(Cl)=C=C < C=C1C=C=NC1Cl
0, 226 ± 2, 265 ± 2, 278 ± 9

---

C=CC(O[SiH2]O)C(C)(C)S < CC(C)(S)/C=C(/CO)[SiH2]O < CC(C)(S)[C@H]1OC[C@@H]1[SiH2]O
0, 128 ± 3, 140 ± 3